Calculated reactions (gas phase, no zero-point energy; relative to separate molecules)

Start: ClC=C=C1CCN1
* C#CC1=NCC1.Cl, barrier 100 ± 2 kJ/mol  (loss of hydrogen chloride)
* Cl/C=C\C1=NCC1, barrier 217 ± 2 kJ/mol  ([1,3] hydrogen shift)


Start: C=C(O)N1CO1.Cn1cnnc1
* CN1C=NNC1CC(=O)N1CO1, barrier 49 ± 4 kJ/mol  (addition)
* CN1CN=NC1/C=C(/O)N1CO1, barrier 260 ± 4 kJ/mol  (addition)
* C=C(O)N1O[C@@H]1[C@H]1N=NCN1C, barrier 300 ± 4 kJ/mol  (addition)


Start: [SiH3]C1=CC1CP
* [SiH3][C@@H]1[C@H]2CP[C@@H]12, barrier 159 ± 9 kJ/mol
* [SiH3]C1=[PH2]CC=C1, barrier 174 ± 9 kJ/mol  ([1,3] shift of a group)
* C=P.[SiH3]C1C=C1, barrier 194 ± 2 kJ/mol